Isomers by computed energy, eV (gas phase, electronic energies; best shapes found; from a machine-learned potential, ±0.02 eV)

NC(=S)NCCO  0.00
N=C(N)SCCO  0.34
N/C(S)=N\CCO  0.61
NC1(S)NCCO1  0.62
N=C(S)NCCO  0.65
N=C([S-])[NH2+]CCO  0.96
[NH3+]/C([S-])=N/CCO  1.20
[NH3+]C1([S-])NCCO1  1.34